Computed activation energies (gas phase, electronic energies; closed-shell steps only; from a machine-learned potential)

# CB(O)C(Cl)=C=C(C)O

| product | barrier (kcal/mol) |
|---|---|
| CB(O)C#CC(C)=O.Cl | 22.7 ± 0.6 |
| CB(O)/C(Cl)=C\C(C)=O | 47.5 ± 0.7 |
| CC#CC(O)(Cl)B(C)O | 75.8 ± 0.6 |

# C#CC1(CC=N)CCS1

| product | barrier (kcal/mol) |
|---|---|
| C=CNC=C=C1CCS1 | 44.9 ± 0.6 |
| C=C=C(CC=N)CC=S | 62.2 ± 0.6 |
| C=C=C1CCS1.C=C=N | 71.6 ± 0.6 |
| C=C1N=CCC12CCS2 | 73.0 ± 2.1 |

# CC[SiH2]NNC(C)CC

| product | barrier (kcal/mol) |
|---|---|
| CC[SiH-]N[NH2+]C(C)CC | 57.0 ± 0.6 |
| CC[C@H](C)N[Si@@H](N)CC | 60.3 ± 0.6 |
| CC.CCC(C)NN=[SiH2] | 89.1 ± 0.6 |
| CCC(C)NN[SiH](C)C | 109.2 ± 2.1 |